Easiest reactions found, calculated (gas phase, electronic energies; reactants and products apart; closed-shell steps only; from a machine-learned potential)

C[C@H]1CO[C@@](C)(S)S[C@@H]1C#N

| product | reaction energy (kJ/mol) | barrier (kJ/mol) | kind |
|---|---|---|---|
| CC(=S)OC[C@H](C)[C@H](S)C#N | 20 ± 3 | 164 ± 3 |  |
| CC(=S)S[C@H](C#N)[C@@H](C)CO | 16 ± 3 | 186 ± 3 |  |
| C=CCOC(C)(S)SC=C=N | 206 ± 3 | 327 ± 3 |  |
| C=C(C)[C@@H](C#N)S[C@@](C)(O)S | 47 ± 3 | 335 ± 3 |  |
| C[C@H]1CO[C@]2(S)CC(=N)[C@H]1S2 | 19 ± 3 | 420 ± 3 |  |

C[C@H]1[C@@H](N)[C@@]1(O)[C@H](C)O

| product | reaction energy (kJ/mol) | barrier (kJ/mol) | kind |
|---|---|---|---|
| CC[C@@H](N)C(=O)[C@H](C)O | -88 ± 3 | 277 ± 3 |  |

C=CONS.CCC(Cl)N=N

| product | reaction energy (kJ/mol) | barrier (kJ/mol) | kind |
|---|---|---|---|
| CC/C(Cl)=N/NC(C)ONS | -157 ± 3 | 112 ± 3 | addition |
| CC/C(Cl)=N/NCCONS | -127 ± 3 | 169 ± 3 | addition |

CCOC=C=CS

| product | reaction energy (kJ/mol) | barrier (kJ/mol) | kind |
|---|---|---|---|
| CCO/C=C/C=S | -94 ± 2 | 190 ± 2 | [1,3] hydrogen shift |
| C#CC=S.CCO | 81 ± 2 | 192 ± 2 | loss of ethanol |
| C=C.O=C/C=C\S | -30 ± 2 | 204 ± 2 | loss of ethylene |
| C=C.O=C/C=C/S | -27 ± 2 | 205 ± 2 | loss of ethylene |
| C#CCS.CC=O | 38 ± 2 | 221 ± 2 | loss of acetaldehyde |

C[BH-](C)[NH+](CCO)C(C)=O

| product | reaction energy (kJ/mol) | barrier (kJ/mol) | kind |
|---|---|---|---|
| C.CBN(CCO)C(C)=O | -65 ± 3 | 149 ± 3 | loss of methane |
| CB(C)C.O=CNCCO | 20 ± 3 | 251 ± 3 |  |
| C.C[BH-](C)[N+](=C=O)CCO | 79 ± 3 | 361 ± 3 | loss of methane |

C/N=C/OC1=C(O)C1O

| product | reaction energy (kJ/mol) | barrier (kJ/mol) | kind |
|---|---|---|---|
| C/N=C/O/C([C]O)=C/O | -3 ± 3 | 91 ± 3 | ring opening |
| C/N=C/O[C]/C(O)=C\O | 46 ± 3 | 128 ± 3 | ring opening |
| C/N=C/OC1=CC1=O.O | -10 ± 3 | 177 ± 3 | loss of water |
| C/N=C/OC(=C=O)CO | -119 ± 3 | 264 ± 3 |  |

CN[C@@]1(C)[C@@H](C)BC[C@H]1C

| product | reaction energy (kJ/mol) | barrier (kJ/mol) | kind |
|---|---|---|---|
| C=C1[C@@H](C)BC[C@H]1C.CN | 79 ± 3 | 295 ± 3 | loss of methylamine |
| C=C[C@@](C)(NC)[C@@H](C)BC | 66 ± 3 | 341 ± 9 |  |
| C.CNC1=C(C)BCC1C | -8 ± 3 | 352 ± 3 | loss of methane |
| C.C/N=C1\[C@@H](C)BC[C@H]1C | 45 ± 3 | 397 ± 3 | loss of methane |
| CCCBC(C)/C(C)=N\C | 24 ± 3 | 422 ± 3 |  |

C/C(O)=C1\NS1.O=C1CP(O)C1

| product | reaction energy (kJ/mol) | barrier (kJ/mol) | kind |
|---|---|---|---|
| CC(O)(C1=NS1)C1(O)CP(O)C1 | -85 ± 4 | 75 ± 4 | addition |
| C[C@]1(O)CP(O)CC(=O)[C@]12NS2 | -228 ± 4 | 152 ± 4 |  |